[1,6] hydrogen shift, calculated barrier and reaction energy (gas phase, electronic energies; closed-shell steps only; from a machine-learned potential, ±3 kJ/mol)

(barrier, reaction energy; kJ/mol)
- CC1N=C1C(=C=S)CC=O → CC1=NC/1=C(/[C]S)CC=O: 265, 174
- C/C=C/C=C(\C=N\C)SS → CC/C=C/C(/C=N/C)=S=S: 242, 6
- C#C/N=C(/CC)NN → C=C=N/C(CC)=[NH+]\[NH-]: 148, 39
- CC1(N)C/C(=C/O)S1 → CC1([NH3+])C/C(=C/[O-])S1: 202, 199